Lowest calculated barriers found (electronic energies, gas phase; relative to separate molecules; products apart, ions in contact)

CC#CC1(O)OC(SN)=C1C

| product | barrier (eV) | reaction energy (eV) | kind |
|---|---|---|---|
| CC#C/C(O)=C(/C)C(=O)SN | 0.54 ± 0.03 | -1.52 ± 0.03 | ring opening |
| CC#CC(=O)O.CC#CSN | 2.07 ± 0.03 | 0.00 ± 0.03 | retro-[2+2] cycloaddition |

---

C/N=C1/N=CC1=O.CSSC(=N)O

| product | barrier (eV) | reaction energy (eV) | kind |
|---|---|---|---|
| CNC1(NC(=O)SSC)N=CC1=O | 0.50 ± 0.04 | -1.30 ± 0.04 | addition |
| C/N=C1/N=CC1=O.CSSC(N)=O | 1.12 ± 0.04 | -0.60 ± 0.04 | hydrogen shift, carried by another molecule |
| CSS[C@]1(O)N[C@H]2N=C(C2=O)N1C | 1.58 ± 0.04 | 1.49 ± 0.04 | [4+2] cycloaddition |
| C/N=C1/N=CC1(O)/N=C(\O)SSC | 1.62 ± 0.04 | -0.31 ± 0.04 | addition |
| C=N[C@]1([C@](N)(O)SSC)N=CC1=O | 1.70 ± 0.04 | -0.37 ± 0.04 | addition |

---

N=CC(=O)OC#COC1BO1

| product | barrier (eV) | reaction energy (eV) | kind |
|---|---|---|---|
| N=CC(=O)OC#COBC=O | 1.55 ± 0.03 | -0.85 ± 0.03 |  |

---

C[C@H](Cl)[C@H](O)Br.N=C1C(=N)C1Br

| product | barrier (eV) | reaction energy (eV) | kind |
|---|---|---|---|
| CC(Cl)C=O.N=C1C(=[NH2+])C1Br.[Br-] | 0.40 ± 0.04 | -0.05 ± 0.04 | loss of bromide |

---

COS(=O)(=O)OCC1CO1.[CH2-][S+](C)C

| product | barrier (eV) | reaction energy (eV) | kind |
|---|---|---|---|
| COS(=O)(=O)OCC1COS(C)(C)C1 | 2.13 ± 0.04 | -1.55 ± 0.04 |  |
| COS(=O)(=O)OCC1CCS(C)(C)O1 | 2.49 ± 0.10 | -1.73 ± 0.04 |  |

---

COCNC(F)C(C)(C)F

| product | barrier (eV) | reaction energy (eV) | kind |
|---|---|---|---|
| COC/N=C/C(C)(C)F.F | 2.02 ± 0.03 | 0.77 ± 0.03 | loss of hydrogen fluoride |
| C=NC(F)C(C)(C)F.CO | 2.57 ± 0.03 | 0.84 ± 0.03 | loss of methanol |
| C=C(C)C(F)NCOC.F | 2.65 ± 0.03 | 0.81 ± 0.03 | loss of hydrogen fluoride |
| CO/C=N/C(F)C(C)(C)F.[H][H] | 4.52 ± 0.03 | 0.99 ± 0.03 | loss of hydrogen |

---

COC(F)CCC(N)(N)F

| product | barrier (eV) | reaction energy (eV) | kind |
|---|---|---|---|
| COC(F)CCC(=N)N.F | 1.33 ± 0.03 | 0.40 ± 0.03 | loss of hydrogen fluoride |
| CO/C=C/CC(N)(N)F.F | 2.20 ± 0.03 | 0.85 ± 0.03 | loss of hydrogen fluoride |
| COC(F)C/C=C(/N)F.N | 3.27 ± 0.03 | 1.07 ± 0.03 | loss of ammonia |
| CF.NC(N)(F)CCC=O | 3.61 ± 0.03 | 0.57 ± 0.03 | loss of fluoromethane |

---

CC=C=C=C(O)C(Cl)=C=CC

| product | barrier (eV) | reaction energy (eV) | kind |
|---|---|---|---|
| C=CC#C/C(O)=C(Cl)\C=C\C | 1.59 ± 0.03 | -1.15 ± 0.03 | [1,7] hydrogen shift |
| CC#C/C(Cl)=C(/O)C=C=CC | 1.72 ± 0.03 | -0.69 ± 0.03 | [1,5] hydrogen shift |